Calculated reactions, lowest barriers found (gas phase, no zero-point energy; products apart; machine-learned potential)

NCCC1=C(N)OCSC1

| product | barrier (kcal/mol) | reaction energy (kcal/mol) |
|---|---|---|
| C=C(CCN)C(N)=O.C=S | 29.0 ± 0.7 | 14.1 ± 0.7 |
| C=C1CSCOC1N.C=N | 64.3 ± 0.7 | 29.6 ± 0.7 |
| N=C1OCSCC1CCN | 65.6 ± 0.7 | -5.4 ± 0.7 |
| N=C=C(CCN)CSCO | 66.3 ± 0.7 | 23.4 ± 0.7 |
| C=C1CSCOC1=N.CN | 68.3 ± 2.1 | 21.2 ± 0.7 |
| C=CC1=C(N)OCSC1.N | 69.7 ± 0.7 | 10.0 ± 0.7 |